Computed reactions and their energies (gas phase, no zero-point energy; reactants and products apart; closed-shell steps only)

reaction, reaction energy (kJ/mol)
C/C(C=N)=N/S.S=C/C(Br)=C/Cl>>CC(/C=[NH+]\C(Cl)/C(Br)=C/[S-])=N/S  55 ± 9
C/C(C=N)=N/S.S=C/C(Br)=C/Cl>>CC(C=N)(N=S)SC/C(Br)=C/Cl  7 ± 9
C/C(C=N)=N/S.S=C/C(Br)=C/Cl>>C/C(C=N)=N/SS/C=C(\Br)CCl  -120 ± 4
CS/C(Br)=C(\C)CS>>CS[C@@H](Br)[C@]1(C)CS1  -16 ± 2
CS/C(Br)=C(\C)CS>>C=C(C)C(S)(Br)SC  21 ± 2
CS/C(Br)=C(\C)CS>>C.C=C(CS)C(=S)Br  75 ± 2
CS/C(Br)=C(\C)CS>>CS/C(C)=C(\Br)CS  15 ± 2
CS/C(Br)=C(\C)CS>>CC(C)(CS)C(=S)Br  -15 ± 2